Calculated reactions, lowest barriers found (gas phase, electronic energies; products apart; closed-shell steps only)

Start: CCC(C)(CC)/N=C(\C)ON
* CCC(C)(CC)NC1(C)NO1, ΔE 9.5 ± 0.8 kcal/mol, barrier 51.1 ± 0.8 kcal/mol

---

Start: C[C@]12[C@H](CN1C=O)[C@]2(F)S
* C[C@]12[C@@H]3CN1[C@H](O)S[C@@]32F, ΔE 8.7 ± 0.7 kcal/mol, barrier 32.5 ± 0.7 kcal/mol
* C[C@@H]1[C@@H](C(F)=S)CN1C=O, ΔE -20.4 ± 0.7 kcal/mol, barrier 54.5 ± 0.7 kcal/mol
* CC1=[N+](C=O)CC=C1[S-].F, ΔE -10.4 ± 0.7 kcal/mol, barrier 54.9 ± 0.7 kcal/mol
* CC1(C(F)=S)CCN1C=O, ΔE -19.8 ± 0.7 kcal/mol, barrier 59.6 ± 0.7 kcal/mol
* C=C1N(C=O)CCC1(F)S, ΔE -35.2 ± 0.7 kcal/mol, barrier 60.7 ± 2.1 kcal/mol